Computed reactions and their energies (electronic energies, gas phase; relative to separate molecules; from a machine-learned potential, ±0.8 kcal/mol)

C1CP([SiH3:1])C1.CC(/N=[CH:3]\O)=[NH:2] → C/C(=N/[CH2:3]O)[NH:2][SiH2:1]P1CCC1 (addition): broken Si1-H4; formed Si1-N2, H4-C3; ΔE = -24.9 kcal/mol

C1CP([SiH3:1])C1.CC(/N=[CH:3]\O)=[NH:2] → C/C(=N/[CH:3](O)[SiH2:1]P1CCC1)[NH2:2] (addition): broken Si1-H4; formed Si1-C3, H4-N2; ΔE = -12.3 kcal/mol